Computed reactions and their energies (electronic energies, gas phase; products apart; closed-shell steps only; from a machine-learned potential, ±0.8 kcal/mol)

C=C(OO)C1(OC)COCO1

| product | reaction energy (kcal/mol) | kind |
|---|---|---|
| C/C(OO)=C1\COCO1.C=O | 17.7 | loss of formaldehyde |

---

C[C@]1(Cl)/C(=C(/O)C=O)[C@H]1CF

| product | reaction energy (kcal/mol) | kind |
|---|---|---|
| C[C@@]1(Cl)[C@H](CF)[C@]12C(=O)[C@H]2O | 27.2 |  |
| CC1(Cl)OC=C(O)/C1=C\CF | -13.4 | [1,5] shift of a group |
| C[C@]1(Cl)C(=C=O)[C@H]1CF.[C-]#[O+].[H][H] | 34.6 |  |
| CC1=C(C(O)=C=O)C1CF.Cl | 42.2 | loss of hydrogen chloride |

---

C#CC=C=C(F)/C=C(/C)O

| product | reaction energy (kcal/mol) | kind |
|---|---|---|
| C#C/C=C/C(F)=C\C(C)=O | -27.4 | [1,5] hydrogen shift |
| CC1(O)C=C(F)C2=CC2=C1 | 3.2 |  |